Computed reactions, easiest found (gas phase, no zero-point energy; products apart)

{"reactant": "CC(=O)C/C=C/P", "reactions_ev": [{"product": "CC(=O)CC1CP1", "reaction_energy": -0.16, "barrier": 2.24, "error": 0.09}, {"product": "C[C@]1(O)C[C@@H]1C=P", "reaction_energy": 0.82, "barrier": 2.43, "error": 0.02}, {"product": "C/C(O)=C\\C=C\\P", "reaction_energy": 0.25, "barrier": 2.8, "error": 0.02, "type": "[1,3] hydrogen shift"}, {"product": "C#CP.C=C(C)O", "reaction_energy": 1.91, "barrier": 2.91, "error": 0.02}, {"product": "C=C(O)C/C=C/P", "reaction_energy": 0.51, "barrier": 3.02, "error": 0.02, "type": "[1,3] hydrogen shift"}, {"product": "C=C=O.C=CCP", "reaction_energy": 1.24, "barrier": 3.07, "error": 0.02, "type": "loss of ketene"}]}

{"reactant": "CC(C#CS)/C=C/N", "reactions_ev": [{"product": "C[C@H]1C(=C=S)[C@@H]1CN", "reaction_energy": 0.09, "barrier": 1.84, "error": 0.02}, {"product": "C[C@H]1C(=C=S)[C@H]1CN", "reaction_energy": 0.15, "barrier": 1.86, "error": 0.02}, {"product": "CC(C=C=S)/C=C/N", "reaction_energy": -0.56, "barrier": 1.94, "error": 0.03}, {"product": "C[C@H]1/C(=C\\S)[C@H]1C=N", "reaction_energy": 0.02, "barrier": 2.13, "error": 0.02}, {"product": "C[C@H]1C[C@H](N)C1=C=S", "reaction_energy": -0.34, "barrier": 2.21, "error": 0.02}, {"product": "CC1=CC(N)C(S)=C1", "reaction_energy": -1.47, "barrier": 2.44, "error": 0.02}, {"product": "CC(=C/[C]S)/C=C/N", "reaction_energy": 0.98, "barrier": 2.59, "error": 0.02, "type": "[1,2] hydrogen shift"}]}